Computed reactions, easiest found (electronic energies, gas phase; products apart; machine-learned potential)

Start: C[C@@H]1C(=O)[C@H]1OC#CC(=N)Cl

| product | reaction energy (kcal/mol) | barrier (kcal/mol) |
|---|---|---|
| CC1=CC1=O.N=C(Cl)C=C=O | -27.8 ± 0.8 | 28.2 ± 0.8 |
| CC1C=C1OC(=C=O)C(=N)Cl | -7.6 ± 0.8 | 41.2 ± 0.8 |
| C/C=C/OC#CC(=N)Cl.[C-]#[O+] | -24.4 ± 0.8 | 41.9 ± 2.1 |